Easiest reactions found, calculated (electronic energies, gas phase; reactants and products apart; closed-shell steps only; machine-learned potential)

Reactions of NC1(O)COCSC1
1. N.O=C1COCSC1; barrier 1.71 ± 0.02 eV   reaction energy 0.68 ± 0.02 eV
2. N=C1COCSC1.O; barrier 2.58 ± 0.02 eV   reaction energy 0.80 ± 0.02 eV
3. NC1=CSCOC1.O; barrier 2.98 ± 0.03 eV   reaction energy 0.82 ± 0.02 eV
4. COCSCC(N)=O; barrier 3.51 ± 0.02 eV   reaction energy -0.03 ± 0.02 eV
5. COCSCC(=N)O; barrier 4.43 ± 0.02 eV   reaction energy 0.43 ± 0.02 eV

Reactions of C=NC(C)(Cl)CC(C)C
1. C=N/C(C)=C/C(C)C.Cl; barrier 1.40 ± 0.03 eV   reaction energy 0.82 ± 0.03 eV
2. C/N=C(/C)Cl.C=C(C)C; barrier 2.20 ± 0.03 eV   reaction energy 0.69 ± 0.03 eV
3. C=C(Cl)CC(C)C.C=N; barrier 3.17 ± 0.03 eV   reaction energy 1.04 ± 0.03 eV

Reactions of C/C=C/N1CC1.C[C@@H]1CN[C@H]1S
1. CC[C@@H](N1CC1)[C@@]1(C)CN[C@H]1S; barrier 4.01 ± 0.04 eV   reaction energy -0.87 ± 0.04 eV

Reactions of C=C1OCSCS1
1. O=C1CCSCS1; barrier 2.17 ± 0.02 eV   reaction energy -1.17 ± 0.02 eV
2. C=C=O.[CH2-][S+]1CS1; barrier 2.41 ± 0.02 eV   reaction energy 2.16 ± 0.02 eV
3. C=C=S.C=O.C=S; barrier 2.95 ± 0.02 eV   reaction energy 2.41 ± 0.02 eV
4. C1OC2(CS1)CS2; barrier 2.96 ± 0.09 eV   reaction energy -0.20 ± 0.02 eV
5. C=C1OCS[S+]1[CH2-]; barrier 3.03 ± 0.09 eV   reaction energy 1.71 ± 0.02 eV
6. C=[O+]C(=C)SC[S-]; barrier 3.20 ± 0.09 eV   reaction energy 3.05 ± 0.09 eV
7. C=COCSC=S; barrier 3.41 ± 0.09 eV   reaction energy 0.45 ± 0.02 eV